OCC[SiH2]Cl with 6 partners: lowest computed barriers found (gas phase, no zero-point energy; reactants and products apart; closed-shell steps only; ±0.6 kcal/mol)

ozone: OCC[SiH](Cl)OOO, barrier 16.8 kcal/mol, ΔE -79.7 kcal/mol
formonitrile oxide: C=NO[SiH](Cl)CCO, barrier 19.5 kcal/mol, ΔE -61.0 kcal/mol
dimethylborane: C.C[BH-]1[OH+]CC[SiH]1Cl, barrier 18.6 kcal/mol, ΔE -7.1 kcal/mol
imidazole: OCC[Si@@H](Cl)[C@@H]1N=CCN1, barrier 40.6 kcal/mol, ΔE +0.3 kcal/mol
methanol: C.OCC[SiH](O)Cl, barrier 61.0 kcal/mol, ΔE -53.0 kcal/mol
hydrogen fluoride: Cl.OCC[SiH2]F, barrier 27.3 kcal/mol, ΔE -8.4 kcal/mol